Lowest calculated barriers found (electronic energies, gas phase; reactants and products apart; closed-shell steps only)

# C1NOC2ON12.N#CN1CC1N

| product | barrier (kcal/mol) | reaction energy (kcal/mol) | kind |
|---|---|---|---|
| N=C(N1CN2O[C@@H]2O1)N1C[C@H]1N | 50 ± 1 | -17 ± 1 | addition |

# C/C=N/C(N)=S.C=C(S)NO

| product | barrier (kcal/mol) | reaction energy (kcal/mol) | kind |
|---|---|---|---|
| CC(CC(=S)NO)NC(N)=S | 3 ± 1 | -45 ± 1 | addition |
| C[C@@H]1C[C@](S)(NO)SC(N)=N1 | 15 ± 1 | -29 ± 1 | [4+2] cycloaddition |
| C/C=N/C(=N)SCC(=N)S.O | 27 ± 1 | -40 ± 1 |  |
| CCN(CC(=S)NO)C(N)=S | 33 ± 1 | -39 ± 1 | addition |
| CC(O)N(CC(=N)S)C(N)=S | 35 ± 2 | -66 ± 1 |  |

# CC1CC=C(O)C1=N

| product | barrier (kcal/mol) | reaction energy (kcal/mol) | kind |
|---|---|---|---|
| CC1CCC(=O)C1=N | 74 ± 1 | -2 ± 1 | [1,3] hydrogen shift |
| CCC/C=C(/O)C#N | 101 ± 1 | 12 ± 1 |  |
| CC/C=C\C(O)=C=N | 110 ± 1 | 43 ± 1 |  |

# CC1N=C(OC=S)CNO1

| product | barrier (kcal/mol) | reaction energy (kcal/mol) | kind |
|---|---|---|---|
| CC1ONCC(=O)N1C=S | 29 ± 1 | -18 ± 1 | [1,3] shift of a group |
| CC(=O)/N=C(\CN)OC=S | 62 ± 2 | -39 ± 1 |  |
| C=C(/N=C/C)OC=S.N=O | 63 ± 1 | 48 ± 1 | retro-[4+2] cycloaddition |
| CC(O)/N=C(\C=N)OC=S | 66 ± 1 | -20 ± 1 |  |
| CC1=N[C-](OC=S)C[NH2+]O1 | 72 ± 1 | 68 ± 1 | hydrogen shift |
| C/C=N\C(CN=O)OC=S | 77 ± 1 | 30 ± 1 |  |

# C=CC[C@@]1(C)C[C@@H]1[C@H](O)CC

| product | barrier (kcal/mol) | reaction energy (kcal/mol) | kind |
|---|---|---|---|
| C=C1C[C@@H]1[C@H](O)CC.C=CC | 67 ± 1 | 34 ± 1 | loss of propene |
| C=CC.CC[C@@H](O)[C@H]1C=C1C | 72 ± 1 | 45 ± 1 | loss of propene |
| C=CC[C@@H](C)C[C@H]1O[C@@H]1CC | 75 ± 1 | 4 ± 1 |  |
| C=CC/C(C)=C(\C)C(O)CC | 76 ± 1 | -6 ± 1 |  |

# Nc1n[nH]cc1O.OC/C=C/[SiH3]

| product | barrier (kcal/mol) | reaction energy (kcal/mol) | kind |
|---|---|---|---|
| NC1=NN[C@@H]([C@H](CO)C[SiH3])C1=O | 26 ± 1 | -22 ± 1 | addition |
| NC1=NN[C@@H]([C@@H]([SiH3])CCO)C1=O | 30 ± 1 | -17 ± 1 | addition |
| NC1=NNC[C@@]1(O)[C@@H]([SiH3])/C=C\O | 43 ± 1 | -11 ± 1 | addition |
| NC1=NN=C[C@@]1(O)[C@H]([SiH3])CCO | 43 ± 1 | -8 ± 1 | addition |
| Nc1n[nH]cc1OC(CO)C[SiH3] | 51 ± 1 | -19 ± 1 | addition |

# BOC(C)=O.O=NC1=NC1Cl

| product | barrier (kcal/mol) | reaction energy (kcal/mol) | kind |
|---|---|---|---|
| CC(=O)OBO/N=C1\NC1Cl | 9 ± 1 | -80 ± 1 | addition |
| BO[C@@]1(C)ON=C2[C@H](Cl)N2O1 | 43 ± 1 | 17 ± 1 | [4+2] cycloaddition |

# CNC(=N)[C@@]1(C)[SiH2]C[C@@H]1C

| product | barrier (kcal/mol) | reaction energy (kcal/mol) | kind |
|---|---|---|---|
| C/N=C(/N)[C@@]1(C)[SiH2]C[C@@H]1C | 46 ± 1 | 3 ± 1 | [1,3] hydrogen shift |
| CN.C[C@H]1C[SiH2][C@]1(C)C#N | 65 ± 1 | 12 ± 1 | loss of methylamine |
| CN=C=N.C[C@@H]1[SiH2]C[C@@H]1C | 90 ± 1 | 26 ± 1 |  |
| CNC#N.C[C@@H]1[SiH2]C[C@@H]1C | 99 ± 1 | 22 ± 1 |  |